Calculated reaction path (electronic energies, gas phase; ±0.03 eV)

O=C(Cl)[C@@]12C[C@@H](CN1)O2 → C=C(NCC=O)C(=O)Cl

15
reactant, positions in Å
O -2.50 1.53 0.73
C -1.60 0.88 1.16
Cl -1.38 0.60 2.89
C -0.53 0.22 0.34
C -0.60 0.08 -1.18
C 0.32 -1.09 -0.78
C 1.54 -0.35 -0.23
N 0.82 0.68 0.59
O -0.49 -1.23 0.44
H -1.57 -0.26 -1.52
H -0.20 0.90 -1.78
H 0.43 -2.00 -1.35
H 2.17 -0.99 0.39
H 2.14 0.12 -1.01
H 1.03 0.54 1.57

15
transition state, 1.14 eV above the reactant
O -2.63 1.37 0.74
C -1.54 1.12 1.15
Cl -1.08 1.43 2.83
C -0.47 0.52 0.33
C -0.60 0.09 -1.09
C 0.23 -1.19 -0.84
C 1.48 -0.52 -0.13
N 0.77 0.43 0.74
O -0.52 -1.89 0.02
H -1.62 -0.15 -1.36
H -0.18 0.85 -1.77
H 0.59 -1.75 -1.71
H 2.06 -1.20 0.48
H 2.11 0.00 -0.85
H 0.98 0.53 1.72

15
product, -0.62 eV relative to the reactant
O -2.67 1.73 0.97
C -1.61 1.24 1.20
Cl -1.08 1.09 2.90
C -0.66 0.69 0.19
C -1.09 0.67 -1.08
C 0.97 -1.85 -0.53
C 1.44 -0.44 -0.23
N 0.59 0.31 0.65
O 0.07 -2.39 0.05
H -2.06 1.08 -1.31
H -0.49 0.27 -1.88
H 1.55 -2.38 -1.31
H 2.44 -0.51 0.20
H 1.57 0.10 -1.18
H 0.60 0.01 1.61

Changing bonds at start, saddle and product (Å; atoms numbered as listed): C4–O9 1.46, 2.43, 3.17; C5–C6 1.54, 1.55, 3.30


CC[C@@](S)(/C=C/N)[Si@@H](F)[SiH3] → CC[C@]([SiH3])(/C=C/N)[Si@H](F)S

24
reactant, positions in Å
C -1.94 0.70 -1.94
C -0.74 1.08 -1.08
C -0.64 0.37 0.29
S -2.14 0.69 1.32
C -0.55 -1.12 0.12
C 0.18 -1.94 0.89
N 0.32 -3.31 0.70
Si 0.82 1.14 1.20
F 0.93 0.58 2.69
Si 2.87 0.73 0.15
H -1.94 1.30 -2.85
H -2.87 0.87 -1.41
H -1.90 -0.35 -2.24
H 0.18 0.88 -1.63
H -0.77 2.16 -0.90
H -2.16 2.02 1.18
H -1.15 -1.56 -0.66
H 0.77 -1.56 1.72
H 0.49 -3.84 1.54
H -0.38 -3.73 0.12
H 0.54 2.59 1.29
H 2.79 1.13 -1.27
H 3.94 1.50 0.80
H 3.21 -0.71 0.22

24
transition state, 1.37 eV above the reactant
C -2.04 0.73 -1.81
C -0.60 1.00 -1.36
C -0.19 0.18 -0.16
S -1.75 1.20 2.06
C -0.26 -1.20 -0.28
C 0.15 -2.01 0.76
N 0.09 -3.33 0.74
Si 0.46 1.14 1.31
F 0.81 0.31 2.66
Si 2.71 0.81 0.45
H -2.29 1.37 -2.65
H -2.73 0.94 -0.99
H -2.18 -0.30 -2.12
H 0.09 0.75 -2.17
H -0.48 2.06 -1.15
H -2.09 2.19 1.23
H -0.65 -1.66 -1.18
H 0.55 -1.58 1.66
H 0.41 -3.88 1.52
H -0.29 -3.82 -0.06
H 0.46 2.61 1.13
H 2.79 1.19 -0.99
H 3.80 1.56 1.13
H 3.11 -0.63 0.48

24
product, -1.24 eV relative to the reactant
C -1.58 1.30 -1.49
C -0.07 1.16 -1.36
C 0.42 0.33 -0.15
S -2.01 0.40 2.04
C -0.02 -1.11 -0.28
C 0.01 -2.03 0.69
N -0.45 -3.35 0.57
Si -0.11 1.12 1.44
F 0.95 0.76 2.58
Si 2.31 0.28 -0.25
H -1.84 1.79 -2.43
H -2.00 1.89 -0.67
H -2.07 0.33 -1.46
H 0.32 0.69 -2.27
H 0.39 2.16 -1.33
H -2.17 1.40 2.93
H -0.36 -1.42 -1.27
H 0.35 -1.78 1.69
H 0.04 -4.01 1.15
H -0.54 -3.68 -0.37
H -0.12 2.59 1.36
H 2.66 -0.25 -1.58
H 2.87 1.65 -0.12
H 2.88 -0.58 0.80

Bond lengths, start to saddle to product (Å; atoms in order): C3–S4 1.85, 2.89, 3.28; Si8–Si10 2.34, 2.44, 3.07; C3–Si10 3.52, 3.03, 1.89; S4–Si8 2.99, 2.32, 2.12